Lowest calculated barriers found (gas phase, electronic energies; reactants and products apart)

reaction, barrier, reaction energy (kJ/mol)
C[Si](C)(Cl)CS.c1ccncc1 -> CS[Si](C)(C)Cl.c1ccncc1 | 207 ± 4 | -62 ± 4
C[Si](C)(Cl)CS.c1ccncc1 -> C[Si](C)(Cl)CSC1C=CN=CC1 | 243 ± 4 | +40 ± 4
C[Si](C)(Cl)CS.c1ccncc1 -> C[Si](C)(Cl)CSC1C=CC=NC1 | 245 ± 9 | +36 ± 4
C[Si](C)(Cl)CS.c1ccncc1 -> C[Si](C)(Cl)CSC1CC=CC=N1 | 254 ± 4 | +39 ± 4
C[Si](C)(Cl)CS.c1ccncc1 -> C[Si](C)(Cl)CSC1C=NC=CC1 | 263 ± 9 | +47 ± 4
C[Si](C)(Cl)CS.c1ccncc1 -> C[Si@](Cl)(CS)C[C@H]1C=CCC=N1 | 302 ± 4 | +36 ± 4
C[Si](C)(Cl)CS.c1ccncc1 -> C[Si](C)(Cl)[C@H](S)[C@@H]1C=CCC=N1 | 306 ± 4 | +32 ± 4
C[Si](C)(Cl)Cc1cccs1.O=[N+]([O-])O -> C[Si](C)(Cl)C[C@H]1SC=C[C@@H]1O[N+](=O)[O-] | 145 ± 4 | +23 ± 4
C[Si](C)(Cl)Cc1cccs1.O=[N+]([O-])O -> C[Si](C)(Cl)CC1=C[C@H]2ON(O)O[C@H]2S1 | 154 ± 4 | +36 ± 4
C[Si](C)(Cl)Cc1cccs1.O=[N+]([O-])O -> C[Si](C)(Cl)C[C@]12ON(O)O[C@H]1C=CS2 | 160 ± 4 | +44 ± 4
C[Si](C)(Cl)Cc1cccs1.O=[N+]([O-])O -> C=C1SC=CC1[N+]([O-])(O)O[Si](C)(C)Cl | 215 ± 4 | +19 ± 4
C[Si](C)(Cl)Cc1cccs1.O=[N+]([O-])O -> C[Si](C)(Cl)CC1=CC=CS1=O.O=NO | 248 ± 4 | +43 ± 4